Computed activation energies (electronic energies, gas phase; closed-shell steps only; machine-learned potential)

reaction, barrier (kcal/mol)
C=C=C1CCCOC1(C)C >> C=CC(CCC=O)=C(C)C  56.7 ± 0.4
C=C=C1CCCOC1(C)C >> C=C(C)OCCCC#CC  61.0 ± 0.4
C=C=C1CCCOC1(C)C >> C#CC(CCCO)=C(C)C  76.9 ± 0.4
C=C=C1CCCOC1(C)C >> CC12CCC=C1CCCO2  112.1 ± 0.4
O/N=N/O/C(Br)=N/OCNBr >> C=NBr.O=NC(Br)O/N=N/O  53.0 ± 0.8
O/N=N/O/C(Br)=N/OCNBr >> C=NBr.O/N=C(\Br)O/N=N/O  54.8 ± 0.8
O/N=N/O/C(Br)=N/OCNBr >> O=NN(O)/C(Br)=N/OCNBr  57.1 ± 0.8
C#CC1CONC=C1C >> C#C/C=C(\C)C=N.C=O  24.1 ± 0.7
C#CC1CONC=C1C >> C#C/C=C(/C)C=N.C=O  31.3 ± 0.6
C#CC1CONC=C1C >> C=C1[C@@H]2CON=C[C@]12C  49.8 ± 0.6
C#CC1CONC=C1C >> C[C@@]1(C=N)C2=COC[C@@H]21  65.2 ± 0.7
C=C=C=C(NO)OCC >> CC#C/C(=[NH+]\[O-])OCC  30.2 ± 0.7
C=C=C=C(NO)OCC >> C=C=C/C(=N/O)OCC  40.5 ± 0.7
C=C=C=C(NO)OCC >> C=CC#CNO.CC=O  53.2 ± 0.6
C=C=C=C(NO)OCC >> CC#C/C(=N\O)OCC  58.0 ± 0.6
C=C=C=C(NO)OCC >> CCOC(=N)C1=C(O)C1  60.3 ± 2.1
CCC(=O)C(=O)S >> CCC1(O)SC1=O  28.1 ± 0.5
CCC(=O)C(=O)S >> CCC(=O)C(O)=S  35.7 ± 0.5
CCC(=O)C(=O)S >> C/C=C(/O)C(=O)S  72.6 ± 0.5
CC(=S)N1CCPO1 >> CC1=NCC[PH](=O)S1  19.9 ± 0.6
CC(=S)N1CCPO1 >> C/C(S)=N/CCP=O  20.2 ± 0.6
CC(=S)N1CCPO1 >> C/C([S-])=N/CC[PH]#[O+]  25.1 ± 2.1
CC(=S)N1CCPO1 >> C=C(S)N1CCPO1  60.7 ± 0.6
CC(=S)N1CCPO1 >> CC1(S)N2CCP1O2  64.4 ± 0.6
CC(=S)N1CCPO1 >> CC(=S)N(O)CC=P  76.9 ± 0.6